Loss of formaldehyde, calculated barrier and reaction energy (gas phase, electronic energies; products apart; closed-shell steps only; machine-learned potential)

(barrier, reaction energy; kJ/mol)
COC(N)=C=C=O>>C=O.NC#CC=O  263 ± 2  160 ± 2
O=CCC(S)CF>>C=C(S)CF.C=O  298 ± 2  130 ± 2
C#CC(CO)NCC>>C=C=CNCC.C=O  202 ± 2  82 ± 2
COCC(CC=O)CB(O)O>>C=O.CC(CC=O)CB(O)O  357 ± 3  39 ± 3
O=CCC(Cl)CCF>>C=C(Cl)CCF.C=O  322 ± 2  130 ± 2
CC(CC=O)C(C)(C)C>>C=C(C)C(C)(C)C.C=O  290 ± 2  121 ± 2